Calculated barriers for different R in [R]NC(=S)NSC ([1,3] hydrogen shift) (electronic energies, gas phase; lowest routes found)

R = methyl: CNC(=S)NSC → CN/C(S)=N\SC

R,barrier / kJ/mol,reaction energy / kJ/mol
H,148 ± 2,+53 ± 2
methyl,150 ± 2,+69 ± 2
2-furyl,152 ± 3,+52 ± 3
aminomethyl,158 ± 2,+80 ± 2
4-pyridyl,187 ± 4,+57 ± 4